Isomers, calculated energies in kcal/mol (gas phase, no zero-point energy; best shapes found; from a machine-learned potential, ±0.6 kcal/mol)

isomer,energy
CCN1C(CN)=NCC1C,0.0
C[C@H]1CN[C@@]2(CN)CCN12,17.5
C=CCNC1(CN)CCN1,35.6
C=[NH+][C-](CN)CC/N=C\C,53.6
C=CN1[C-](CN)[NH2+]CC1C,71.1

isomer,energy
C/C=C/N1C=NCC1,0.0
C/C=C/C1N=CCN1,6.2
C/C=C\C1N=CCN1,7.2
C1=C\CNCC\N=C/1,11.6
C=CC1C=NCCN1,11.9
C=C[C@H]1[C@H]2NCCN12,29.8

isomer,energy
CNc1nccc(C)n1,0.0
C/N=c1\nc(C)cc[nH]1,17.5
C/N=c1\nccc(C)[nH]1,17.7
C=C1C=CN=C(NC)N1,21.1
C/N=C1\N=CCC(C)=N1,32.7
CNC1=N[C]CC(C)=N1,70.4

isomer,energy
CC1(F)OC=C(F)/C1=C/F,0.0
CC(F)=C=CC(F)(F)C=O,18.4
C/C(F)=C1\[C@H](F)[C@]1(F)C=O,28.9